Calculated barriers (electronic energies, gas phase; relative to separate molecules; closed-shell steps only; from a machine-learned potential)

C/[N:1]=c1\nccno1.CCC#[C:2][PH:3][SH:4] → C/[N+:1](=c1\nccno1)[PH:3][S-:4].CCC#[CH:2] (exchange): broken C2-P3, S4-H5; formed N1-P3, C2-H5; barrier 54.2 ± 1.0 kcal/mol

---

C[C:1](C([OH:3])=[C:4]=CBr)=[O:2] → C[C:1]1([OH:2])C(=[O:3])/[C:4]1=C\Br (rearrangement): broken O3-H5; formed C1-C4, O2-H5; barrier 38.4 ± 0.6 kcal/mol

CC(=O)C(=C=[CH:2][Br:3])[OH:1] → CC(=O)C(C#[CH:2])=[O:1].[BrH:3] (loss of hydrogen bromide): broken O1-H4, C2-Br3; formed Br3-H4; barrier 40.9 ± 0.6 kcal/mol

CC(C(O)=[C:2]=CBr)=[O:1] → CC1=C(O)/[C:2](=C/Br)[O:1]1 (ring closure (ring of 4)): formed O1-C2; barrier 52.1 ± 0.6 kcal/mol

CC(=O)C([OH:1])=[C:2]=CBr → CC(=O)C(=[O:1])/[CH:2]=C\Br ([1,3] hydrogen shift): broken O1-H3; formed C2-H3; barrier 55.0 ± 0.6 kcal/mol

C[C:1](=O)[C:2](=C=CBr)[OH:3] → BrC=C=[C:2]=[O:3].C[CH:1]=O (loss of acetaldehyde): broken C1-C2, O3-H4; formed C1-H4; barrier 106.8 ± 0.6 kcal/mol

---

C=C(C)/C=[CH:1]/[O:2][NH2:3] → C=C(C)/C=[CH:1]/[NH2+:3][O-:2] ([1,2] shift of a group): broken C1-O2; formed C1-N3; barrier 76.5 ± 2.1 kcal/mol

---

COC(=O)[c:1]1cc(C(=O)O)n[nH:2]1 → COC(=O)[CH:1]1C=C(C(=O)O)N=[N:2]1 ([1,5] hydrogen shift): broken N2-H3; formed C1-H3; barrier 63.8 ± 0.9 kcal/mol

COC(=O)c1c[c:1]([C:2](=O)[OH:3])n[nH]1 → COC(=O)c1c[cH:1]n[nH]1.O=[C:2]=[O:3] (loss of carbon dioxide): broken C1-C2, O3-H4; formed C1-H4; barrier 74.0 ± 0.8 kcal/mol

---

C=CCc1cc(C(C)=[O:2])[nH:1]n1 → C=CCC1=C/C(=C(\C)[OH:2])[N:1]=N1 (hydrogen shift): broken N1-H3; formed O2-H3; barrier 33.7 ± 0.8 kcal/mol

CC(=O)c1cc([CH2:1]C=[CH2:2])n[nH]1 → CC(=O)c1cc(/[CH:1]=C/[CH3:2])n[nH]1 ([1,3] hydrogen shift): broken C1-H3; formed C2-H3; barrier 82.1 ± 0.8 kcal/mol

C=C[CH2:2]c1n[nH]c(C(C)=O)[cH:1]1 → C=C/[CH:2]=C1N=[NH+]/C(=C(\C)[O-])[CH2:1]\1 ([1,3] hydrogen shift): broken C2-H3; formed C1-H3; barrier 107.8 ± 2.1 kcal/mol

---

C[Si](C)(C)c1cc[n:2][nH:1]1 → C[Si](C)(C)c1cc[nH:2][n:1]1 ([1,5] hydrogen shift): broken N1-H3; formed N2-H3; barrier 51.0 ± 0.6 kcal/mol

C[Si](C)(C)[c:1]1ccn[nH:2]1 → C[Si](C)(C)[CH:1]1C=CN=[N:2]1 ([1,5] hydrogen shift): broken N2-H3; formed C1-H3; barrier 53.7 ± 0.7 kcal/mol

C[Si](C)(C)c1c[cH:3][n:2][nH:1]1 → C[Si](C)(C)C(C=[C:3]=[NH:2])=[NH:1] (rearrangement): broken N1-N2, C3-H4; formed N2-H4; barrier 92.5 ± 0.6 kcal/mol